Loss of hydrogen chloride: 8 computed examples (electronic energies, gas phase; products apart; closed-shell steps only; ±0.6 kcal/mol)

barrier, reaction energy in kcal/mol
CCC(Cl)(CN)NS | CC/C(CN)=N\S.Cl | 31.7 | +16.2
C=CO[C@@H](Br)[C@@](S)(Cl)ON | C=CO/C(Br)=C(\S)ON.Cl | 32.3 | +20.1
CCCC(Cl)SC(C)C | CC/C=C/SC(C)C.Cl | 41.6 | +17.6
COC(Cl)COC(C)C | CO/C=C\OC(C)C.Cl | 42.6 | +20.6
C=COC(Cl)CCl | C=CO/C=C/Cl.Cl | 50.2 | +22.0
NCC(Cl)(Br)C1=NCC1 | Cl.N/C=C(\Br)C1=NCC1 | 55.8 | +7.0
CCC(=C=N)CCCl | C=CC(=C=N)CC.Cl | 59.3 | +14.8
NOCCCCCl | C=CCCON.Cl | 60.4 | +19.6